Loss of carbon dioxide, calculated (gas phase, electronic energies; products apart; closed-shell steps only; from a machine-learned potential)

barrier, reaction energy in kJ/mol
- CC(CCC(=O)O)C(=O)OO → CCC(C)C(=O)OO.O=C=O: 328 ± 2, -25 ± 2
- O=C(O)CO[C@]12C[C@H]1C2 → CO[C@]12C[C@H]1C2.O=C=O: 333 ± 2, -25 ± 2
- CC(CCC(=O)O)OS(=O)(=O)O → CCC(C)OS(=O)(=O)O.O=C=O: 346 ± 4, -7 ± 4
- CCC(OC)OC(=O)O → CCC(O)OC.O=C=O: 183 ± 2, -9 ± 2